Calculated reaction energies (gas phase, no zero-point energy; reactants and products apart; closed-shell steps only; machine-learned potential)

C=CC(=C)C.CCCBr
- CCC(Br)CC=C(C)C: energy change -23.4 ± 0.6 kcal/mol  (addition)
- C=CC(C)(C)C(Br)CC: energy change -20.2 ± 0.6 kcal/mol  (addition)
- C/C=C(/C)CC(Br)CC: energy change -23.1 ± 0.6 kcal/mol  (addition)
- C=C(C)[C@H](C)[C@H](C)CBr: energy change -21.1 ± 0.6 kcal/mol  (addition)
- C=C(C)[C@H](C)[C@H](Br)CC: energy change -21.6 ± 0.6 kcal/mol  (addition)
- C=C(C)C(CBr)CCC: energy change -19.8 ± 0.6 kcal/mol
- C=C(C)CCC(Br)CC: energy change -21.3 ± 0.6 kcal/mol  (addition)

---

CC1NP1CN
- C/C=[NH+]\[P-]CN: energy change 9.2 ± 0.4 kcal/mol  (ring opening)
- C/C=[NH+]/[P-]CN: energy change 13.2 ± 0.4 kcal/mol  (ring opening)

---

CC#CC(Br)CN
- Br.CC#C/C=C/N: energy change 12.8 ± 0.5 kcal/mol  (loss of hydrogen bromide)
- C=N.CC=C=CBr: energy change 27.8 ± 0.5 kcal/mol
- Br.C=C=C=CCN: energy change 31.5 ± 0.5 kcal/mol  (loss of hydrogen bromide)
- C=C(Br)C#CC.N: energy change 15.5 ± 0.5 kcal/mol  (loss of ammonia)
- C[C@H]1NC[C@H]2[Br+][C-]12: energy change 41.9 ± 0.5 kcal/mol
- C/C=C1/NCC1Br: energy change -3.5 ± 0.5 kcal/mol
- CC1=CC(Br)CN1: energy change -29.2 ± 0.5 kcal/mol
- C=N.CC#CCBr: energy change 25.3 ± 0.5 kcal/mol

---

CC1CNOCN1OCBr
- CC1CNOC=N1.OCBr: energy change -27.5 ± 0.7 kcal/mol
- CC1=NCONC1.OCBr: energy change -24.3 ± 0.7 kcal/mol
- CC(C=N)N(CO)OCBr: energy change -25.2 ± 0.7 kcal/mol
- C[C@H]1[C@@H](N)OCN1OCBr: energy change -36.4 ± 0.7 kcal/mol
- C=NC(C)CN=O.OCBr: energy change -2.0 ± 0.7 kcal/mol

---

NCC(Br)OC(F)(F)F
- Br.N/C=C/OC(F)(F)F: energy change 18.5 ± 0.6 kcal/mol  (loss of hydrogen bromide)
- [NH3+]C[C-](Br)OC(F)(F)F: energy change 57.3 ± 0.6 kcal/mol  ([1,3] hydrogen shift)
- N/C=C/Br.OC(F)(F)F: energy change 12.2 ± 0.6 kcal/mol
- F.FC1(F)NCC(Br)O1: energy change 2.8 ± 0.6 kcal/mol  (loss of hydrogen fluoride)
- FC(F)(F)Br.NCC=O: energy change 23.1 ± 0.6 kcal/mol
- C=N.FC(F)(F)OCBr: energy change 26.6 ± 0.6 kcal/mol

---

C=C=CC[Si@H]1N[C@H]1N=C
- C=C1CN=CN[Si@@H]2C[C@H]12: energy change -41.1 ± 0.6 kcal/mol
- C=C=CC[SiH]1C=N1.C=N: energy change 25.3 ± 0.6 kcal/mol

---

Cc1ccc(C(Br)CCCO)cc1
- C=CCC(Br)c1ccc(C)cc1.O: energy change 12.1 ± 0.9 kcal/mol  (loss of water)
- C=O.CCC(Br)c1ccc(C)cc1: energy change 18.4 ± 0.9 kcal/mol  (loss of formaldehyde)

---

C[C@H]1[C@H](C(O)O)OC1(C)C
- C[C@H]1[C@H](C=O)OC1(C)C.O: energy change 13.9 ± 0.4 kcal/mol  (loss of water)
- C=C(C)[C@@H](C)[C@@H](O)C(O)O: energy change -3.0 ± 0.4 kcal/mol
- CC=C(C)C.O=CC(O)O: energy change 15.8 ± 0.4 kcal/mol  (retro-[2+2] cycloaddition)
- C/C=C/C(O)O.CC(C)=O: energy change 7.9 ± 0.4 kcal/mol  (retro-[2+2] cycloaddition)
- CC(C=C(O)O)C(C)(C)O: energy change -4.7 ± 0.4 kcal/mol
- CC1COC1(C)C.O=CO: energy change 6.8 ± 0.4 kcal/mol  (loss of formic acid)
- C[C-]1C(C(O)O)[OH+]C1(C)C: energy change 85.2 ± 0.4 kcal/mol  (hydrogen shift)

---

C=C(N)C(O)OC=N
- C=C(N)C=O.NC=O: energy change -2.9 ± 0.6 kcal/mol
- N/C(=C\O)CNC=O: energy change -9.9 ± 0.6 kcal/mol  ([3,3] sigmatropic shift)
- C[C@]1(N)O[C@@H]1OC=N: energy change 13.2 ± 0.6 kcal/mol
- N=C1C[C@H](N)O[C@H]1O: energy change -5.9 ± 0.6 kcal/mol
- C=C(N)C=O.N=CO: energy change 7.9 ± 0.6 kcal/mol
- C#N.C[C@]1(N)O[C@H]1O: energy change 22.4 ± 0.6 kcal/mol  (loss of hydrogen cyanide)

---

NNNC=C(O)O
- N=CC(=O)O.NN: energy change -25.1 ± 0.5 kcal/mol
- N=CC(O)O.N=N: energy change -2.2 ± 0.5 kcal/mol
- N/N=[NH+]/[CH-]C(O)O: energy change 8.0 ± 0.5 kcal/mol  ([1,4] hydrogen shift)
- NNNC=C=O.O: energy change 21.2 ± 0.5 kcal/mol  (loss of water)
- NNNCC(=O)O: energy change -24.1 ± 0.5 kcal/mol  ([1,3] hydrogen shift)

---

C#COC(=O)OCC
- C#COC(=O)O.C=C: energy change 19.2 ± 0.3 kcal/mol  (loss of ethylene)
- C=C1OC(=O)OC1C: energy change -48.3 ± 0.3 kcal/mol

---

C#CCCC(C)Br
- Br.C#CCCC=C: energy change 24.6 ± 0.5 kcal/mol  (loss of hydrogen bromide)
- C=C(C)Br.C=C=C: energy change 25.9 ± 0.5 kcal/mol
- C#CCC(C)CBr: energy change 1.2 ± 0.5 kcal/mol